Computed reactions and their energies (gas phase, electronic energies; closed-shell steps only; from a machine-learned potential, ±0.4 kcal/mol)

{
  "reactant": "C=C1[C@H](CC)CO[C@@H]1C",
  "reactions_kcal_mol": [
    {
      "product": "C/C=C(\\C)C(C=O)CC",
      "reaction_energy": -0.5
    }
  ]
}